Isomers by computed energy, kcal/mol (gas phase, electronic energies; best shapes found; ±0.6 kcal/mol)

C/C(C#N)=C/C(C)Cl  0.0
C/N=C1\C(C)=CC1Cl  31.0
CN=C=C(C)/C=C/Cl  32.8
CC1=CC(Cl)N(C)[C]1  41.9